Calculated reaction path (gas phase, no zero-point energy; ±0.5 kcal/mol)

CC1(C)CC1(S)Cl → C=C(S)C(C)(C)Cl

Reactant (Å):
C 0.32 0.44 1.49
C 0.09 0.28 0.01
C -0.71 1.41 -0.59
C 1.18 -0.34 -0.83
C -0.08 -1.12 -0.56
S 0.08 -2.57 0.45
Cl -1.21 -1.33 -1.91
H 0.95 -0.35 1.89
H -0.62 0.42 2.03
H 0.80 1.40 1.68
H -0.84 1.30 -1.66
H -1.70 1.46 -0.13
H -0.20 2.35 -0.40
H 1.30 0.01 -1.84
H 2.08 -0.68 -0.34
H -1.13 -2.50 1.03

Transition state (Å), 47.7 kcal/mol above it:
C -0.11 0.49 1.68
C -0.03 0.32 0.21
C -0.41 1.49 -0.62
C 1.35 -0.65 -1.22
C 0.28 -0.94 -0.38
S 0.45 -2.40 0.61
Cl -1.78 -1.32 -1.37
H 0.56 -0.19 2.21
H -1.13 0.22 1.98
H 0.06 1.52 1.97
H -0.43 1.26 -1.68
H -1.43 1.75 -0.32
H 0.22 2.35 -0.40
H 1.39 0.26 -1.79
H 2.17 -1.35 -1.29
H -0.87 -2.61 0.70

Product (Å), at -10.7 kcal/mol:
C -0.54 0.40 1.55
C -0.48 0.02 0.07
C -0.61 1.26 -0.79
C 1.70 -0.40 -1.09
C 0.74 -0.80 -0.25
S 1.01 -2.31 0.64
Cl -1.94 -1.00 -0.28
H -0.51 -0.49 2.18
H -1.44 0.96 1.75
H 0.33 1.02 1.78
H -0.58 1.01 -1.85
H -1.56 1.75 -0.58
H 0.20 1.96 -0.57
H 1.65 0.56 -1.59
H 2.57 -1.02 -1.28
H -0.25 -2.74 0.60

Bond lengths, start to saddle to product (Å; atoms in order): C2-C4 1.51, 2.21, 2.51; C5-Cl7 1.77, 2.32, 2.70; C2-Cl7 2.82, 2.87, 1.82